Dissociation, calculated barrier and reaction energy (gas phase, electronic energies; products in contact; closed-shell steps only; ±0.6 kcal/mol)

barrier, reaction energy in kcal/mol
- CCC(C)(Cl)N(O)CNP → CC/C(C)=[N+](/O)CNP.[Cl-]: 9, 4
- C=CC(N)(Cl)SCC → C=CC(=[NH2+])SCC.[Cl-]: 17, 3
- CN[C@@H](Cl)[C@@H](C)CO → C/[NH+]=C/C(C)CO.[Cl-]: 23, 10
- C#CC/C(C)=C(/N)[O-] → C=C(C)C(N)=O.[C-]#C: 31, 20
- O=C(CCCl)SCOC(F)(F)F → C=[S+]C(=O)CCCl.[O-]C(F)(F)F: 60, 44